Substituent effects on [R]C1=CC(=O)C=CC1=O with methanethiolate (addition), computed (gas phase, no zero-point energy; relative to the pair in contact; lowest routes found; ±0.9 kcal/mol)

R = allyl: C=CCC1=CC(=O)C=CC1=O.C[S-] → C=CCC1=CC(=O)C(SC)C=C1[O-]

barrier, reaction energy (kcal/mol)
- allyl  3  -1
- cyclopropyl  3  -2
- ethyl  3  -1
- isopropenyl  4  0
- methyl  5  1